Computed reactions, easiest found (gas phase, no zero-point energy; reactants and products apart; closed-shell steps only)

From CC1=C[C@@H](C)CC[C@@]1(N)F
→ CC1=CC(C)CCC1=N.F: Ea = 37.5 ± 0.7 kcal/mol, ΔE 11.5 ± 0.7 kcal/mol
→ CC1=CC(C)=C(F)CC1.N: Ea = 65.4 ± 0.7 kcal/mol, ΔE 20.4 ± 0.7 kcal/mol
→ C[C@H]1CC[C@]2(F)N[C@]2(C)C1: Ea = 85.2 ± 0.7 kcal/mol, ΔE 16.9 ± 0.7 kcal/mol
→ C/C=C/C(C)CCC(=N)F: Ea = 102.9 ± 0.7 kcal/mol, ΔE 16.9 ± 0.7 kcal/mol

From C=C1CSC(=C=O)C1
→ C=C1C=CC(=O)SC1: Ea = 62.8 ± 0.6 kcal/mol, ΔE -20.3 ± 0.6 kcal/mol
→ C=C1C=[S+]/C(=C\[O-])C1: Ea = 70.0 ± 0.6 kcal/mol, ΔE 14.5 ± 2.1 kcal/mol
→ C=C1COC#CSC1: Ea = 76.1 ± 0.6 kcal/mol, ΔE 58.0 ± 0.6 kcal/mol

From C=C(CCCC)NC
→ CCCC/C(C)=N\C: Ea = 62.4 ± 0.6 kcal/mol, ΔE -2.3 ± 0.6 kcal/mol
→ C=C([CH-]CCC)[NH2+]C: Ea = 76.1 ± 0.6 kcal/mol, ΔE 59.8 ± 0.6 kcal/mol

From COCC(=O)C(Br)Br
→ C=C(O)C(Br)Br.C=O: Ea = 60.8 ± 0.6 kcal/mol, ΔE 15.2 ± 0.6 kcal/mol
→ COCC(O)=C(Br)Br: Ea = 66.0 ± 0.6 kcal/mol, ΔE 7.5 ± 0.6 kcal/mol
→ CO/C=C(/O)C(Br)Br: Ea = 71.0 ± 0.6 kcal/mol, ΔE 9.0 ± 0.6 kcal/mol
→ COCC(Br)C(=O)Br: Ea = 72.0 ± 0.6 kcal/mol, ΔE -11.1 ± 0.6 kcal/mol
→ BrCBr.COC=C=O: Ea = 88.2 ± 0.6 kcal/mol, ΔE 35.7 ± 0.6 kcal/mol
→ C.O=CC(=O)C(Br)Br: Ea = 89.5 ± 2.1 kcal/mol, ΔE 3.8 ± 0.6 kcal/mol

From CCN(C)SC.C[SiH2]SSC
→ CCN(C)[SiH](C)SSC.CS: Ea = 52.6 ± 0.8 kcal/mol, ΔE -31.2 ± 0.8 kcal/mol
→ CCN(C)SC[SiH](C)SSC.[H][H]: Ea = 72.6 ± 0.8 kcal/mol, ΔE 2.3 ± 0.8 kcal/mol

From CC(C)C(=O)C(C)CS
→ C/C=C(\O)C(C)C.C=S: Ea = 45.0 ± 0.7 kcal/mol, ΔE 39.4 ± 0.6 kcal/mol
→ CC(C)[C@@]1(O)SC[C@@H]1C: Ea = 45.8 ± 0.6 kcal/mol, ΔE 7.3 ± 0.6 kcal/mol
→ CC1CSC1=O.CCC: Ea = 72.9 ± 0.7 kcal/mol, ΔE 11.5 ± 0.6 kcal/mol
→ C/C(CS)=C(\O)C(C)C: Ea = 73.2 ± 0.6 kcal/mol, ΔE 11.7 ± 0.6 kcal/mol
→ C/C(CS)=C(/O)C(C)C: Ea = 74.8 ± 0.6 kcal/mol, ΔE 11.4 ± 0.6 kcal/mol
→ C=S.CCC(=O)C(C)C: Ea = 82.5 ± 0.6 kcal/mol, ΔE 28.4 ± 0.6 kcal/mol
→ C=CC.CC(C=O)CS: Ea = 86.8 ± 0.6 kcal/mol, ΔE 31.6 ± 0.6 kcal/mol

From CC(C)C(P)Br.O=CC1(F)NS1
→ CC(C)[C@@H](Br)POC[C@@]1(F)NS1: Ea = 47.3 ± 0.9 kcal/mol, ΔE -26.8 ± 0.8 kcal/mol

From O=C=C(F)C1=CC=CC1
→ O=C=C(F)C1=CCC=C1: Ea = 31.4 ± 0.6 kcal/mol, ΔE 0.4 ± 0.6 kcal/mol
→ O=C=C(F)C1C=CC=C1: Ea = 34.1 ± 0.6 kcal/mol, ΔE 6.1 ± 0.6 kcal/mol